Calculated reactions, lowest barriers found (electronic energies, gas phase; products apart; closed-shell steps only; machine-learned potential, ±0.6 kcal/mol)

From CC(C)/N=C(\N)C(C)C(=O)Cl
* C/C(C(=O)Cl)=C(\N)NC(C)C, barrier 45.1 kcal/mol, reaction energy -5.3 kcal/mol
* CC(=C=O)/C(N)=N/C(C)C.Cl, barrier 62.1 kcal/mol, reaction energy +26.2 kcal/mol
* CC(C)N1C(=N)[C@@H](C)[C@]1(O)Cl, barrier 62.9 kcal/mol, reaction energy +15.9 kcal/mol
* C.C/C=N/C(=N)C(C)C(=O)Cl, barrier 64.7 kcal/mol, reaction energy +20.7 kcal/mol
* C.C/C=N\C(=N)C(C)C(=O)Cl, barrier 69.1 kcal/mol, reaction energy +21.3 kcal/mol

From C=C([SiH2]O)C(=O)C(C)N
* CC(=C=O)[SiH2]O.CC=N, barrier 57.8 kcal/mol, reaction energy +17.7 kcal/mol
* C=CN.CC(=C=O)[SiH2]O, barrier 63.2 kcal/mol, reaction energy +20.7 kcal/mol

From COC(C)([SiH3])CCS
* CO[SiH2]C(C)CCS, barrier 49.2 kcal/mol, reaction energy -40.7 kcal/mol
* C=C([SiH3])CCS.CO, barrier 61.9 kcal/mol, reaction energy +12.3 kcal/mol
* C/C([SiH3])=C\CS.CO, barrier 64.1 kcal/mol, reaction energy +11.2 kcal/mol
* C=[O+][C-](C)CCS.[SiH4], barrier 70.0 kcal/mol, reaction energy +67.2 kcal/mol
* CSCCC(C)(O)[SiH3], barrier 70.6 kcal/mol, reaction energy -10.7 kcal/mol
* C=CC(C)([SiH3])OC.S, barrier 70.6 kcal/mol, reaction energy +20.9 kcal/mol
* C=S.COC(C)(C)[SiH3], barrier 83.1 kcal/mol, reaction energy +26.4 kcal/mol